Calculated reactions (gas phase, electronic energies; closed-shell steps only; ±0.6 kcal/mol)

reactant: C=CCCc1cccc(CC(C)=O)c1
product: C=CCC1C=CC(CC(C)=O)=CC1=C
barrier: 56.9 kcal/mol

reactant: C=CCCc1cccc(CC(C)=O)c1
product: C=C1CCC2=C[C@@H](CC(C)=O)C=C[C@H]12
barrier: 88.3 kcal/mol